Calculated reactions, lowest barriers found (gas phase, no zero-point energy; reactants and products apart; closed-shell steps only)

reaction, reaction energy, barrier (kJ/mol)
C=C1BC(C)C1>>BC(=C)CC=C  0 ± 2  84 ± 2
C=C1BC(C)C1>>BC(=C)/C=C\C  -12 ± 2  176 ± 2
C=C1BC(C)C1>>C=C(C)/B=C/C  18 ± 2  214 ± 2
C#CC1(BC)CC=NC1>>BC.C#CC1=CC=NC1  106 ± 3  118 ± 3
C#CC1(BC)CC=NC1>>CB1C/C1=C1\CC=NC1  -7 ± 3  166 ± 3
C#CC1(BC)CC=NC1>>C=NC1C=C=C(BC)C1  191 ± 9  294 ± 3
CS(=O)(=O)CC(F)F>>CS(=O)(O)=CC(F)F  175 ± 2  254 ± 2
CS(=O)(=O)CC(F)F>>C=S(=O)(O)CC(F)F  200 ± 2  270 ± 2
CS(=O)(=O)CC(F)F>>CS(=O)(=O)/C=C/F.F  94 ± 2  281 ± 2
CS(=O)(=O)CC(F)F>>C=CF.CS(=O)(=O)F  76 ± 2  359 ± 2
CS(=O)(=O)CC(F)F>>CS(=O)(=O)C(F)CF  54 ± 2  398 ± 2
CS(=O)(=O)CC(F)F>>C=S(C)(=O)OC(F)F  198 ± 2  414 ± 2
CS(=O)(=O)CC(F)F>>CS1(=O)(F)CC(F)O1  149 ± 2  424 ± 2
FC1=C2SN2S1.NC(=S)CO>>[NH2+]=C(CO)SC1(F)SN=C1[S-]  -270 ± 3  12 ± 9
FC1=C2SN2S1.NC(=S)CO>>N=C(CO)S[C@]1(F)SN2S[C@@H]21  -218 ± 3  19 ± 3
FC1=C2SN2S1.NC(=S)CO>>N/C(=C\O)S[C@]1(F)SN2S[C@H]21  -223 ± 3  36 ± 3
FC1=C2SN2S1.NC(=S)CO>>NC(=S)CO[C@]1(F)SN2S[C@H]21  -267 ± 3  66 ± 3